Calculated reactions (gas phase, no zero-point energy; relative to the pair in contact; ±3 kJ/mol)

{
  "reactant": "[NH4+].c1ccc(-c2cccs2)cc1",
  "reactions_kj_mol": [
    {
      "product": "C1=C[S+]=C(c2ccccc2)C1.N",
      "barrier": 73,
      "type": "hydrogen transfer between molecules"
    }
  ]
}

* * *

{
  "reactant": "C=[NH2+].Nc1ccccc1",
  "reactions_kj_mol": [
    {
      "product": "C=N.[NH3+]c1ccccc1",
      "barrier": 7,
      "type": "hydrogen transfer between molecules"
    },
    {
      "product": "NCC1C=CC(=[NH2+])C=C1",
      "barrier": 26,
      "type": "addition"
    },
    {
      "product": "C=N.[NH2+]=C1C=CCC=C1",
      "barrier": 88,
      "type": "hydrogen transfer between molecules"
    },
    {
      "product": "C=N.[NH2+]=C1C=CC=CC1",
      "barrier": 94,
      "type": "hydrogen transfer between molecules"
    },
    {
      "product": "NC1=C[C@H]2C=C[C@@H]1[NH2+]C2",
      "barrier": 116,
      "type": "[4+2] cycloaddition"
    },
    {
      "product": "N[C@@]12C=C[C@@H](C=C1)[NH2+]C2",
      "barrier": 141,
      "type": "[4+2] cycloaddition"
    },
    {
      "product": "NC1=CC(C=[NH2+])C=CC1",
      "barrier": 221,
      "type": "addition"
    }
  ]
}

* * *

{
  "reactant": "C=[NH2+].ClCc1ccccc1",
  "reactions_kj_mol": [
    {
      "product": "ClCC1=C[C@H]2C=C[C@@H]1C[NH2+]2",
      "barrier": 72,
      "type": "[4+2] cycloaddition"
    },
    {
      "product": "C[NH2+]C1C=CC=C/C1=C\\Cl",
      "barrier": 108,
      "type": "addition"
    },
    {
      "product": "CN.Cl[CH+]c1ccccc1",
      "barrier": 108,
      "type": "hydrogen transfer between molecules"
    },
    {
      "product": "[NH2+]=CC1C=CCC=C1CCl",
      "barrier": 161,
      "type": "addition"
    },
    {
      "product": "[NH2+]=CC1(CCl)C=CCC=C1",
      "barrier": 191,
      "type": "addition"
    }
  ]
}